Calculated relative energies of isomers, kJ/mol (gas phase, no zero-point energy; best shapes found; machine-learned potential, ±1.7 kJ/mol)

isomer,energy
C=C(O)C(=O)CC#CCC,0
CCC#CCC1OCC1=O,82
CC/C=C1\CC12OCC2=O,112
CCC#CC=C=C(O)CO,138
CCC#CCC1=C(O)CO1,148
CC/C=C1\CC12OC=C2O,204

---

isomer,energy
CC#CC(=O)Br,0
CC(Br)=C=C=O,19
CC1=C(Br)C1=O,55
C=C=C=C(O)Br,112